Computed reactions, easiest found (gas phase, no zero-point energy; products apart; closed-shell steps only; machine-learned potential, ±0.03 eV)

CCC(=O)C#C/C(C)=C/F

| product | barrier (eV) | reaction energy (eV) |
|---|---|---|
| C/C(C=C=C=O)=C\F.C=C | 2.43 | 1.35 |